Loss of ethylene, calculated (gas phase, electronic energies; products apart; closed-shell steps only)

reaction energy in kJ/mol
CCC(=C=O)OC(N)=O → C=C.NC(=O)OC#CO: +265 ± 3
CCCC(CCC)[SiH2]C → C=C.CCCC(C)[SiH2]C: +105 ± 3
CCC1CCC(C)=C1F → C=C.CC1CCC=C1F: +124 ± 3
CCN(SC)C1=CC1 → C=C.CSNC1=CC1: +93 ± 2
CCNCS → C=C.NCS: +88 ± 1
CCC(=O)[C@]1(C)CN(S)[C@@H]1C → C=C.C[C@H]1N(S)C[C@@]1(C)C=O: +140 ± 3
CCN/C(=C/O)N(C)C → C=C.CN(C)C(=N)CO: +38 ± 3
C#CCCC(CC=C)C(=O)O → C#CCCC(=C)C(=O)O.C=C: +97 ± 2
C=CN(CC)C(=C)CS → C=C.C=CNC(=C)CS: +89 ± 3
CCC(C#N)(C=O)P(C)C → C=C.CP(C)C(=C=N)C=O: +180 ± 3
CCC(C(=O)O)c1ccccc1 → C=C.O=C(O)Cc1ccccc1: +115 ± 2
CC[C@H](C)[C@@H](CF)OC → C=C.CCC(CF)OC: +105 ± 3